[R]C1CC(=O)NC1=O: calculated barriers for 43 substituents R (electronic energies, gas phase; closed-shell steps only; lowest routes found; from a machine-learned potential)

R = cyclopropyl: O=C1CC(C2CC2)C(=O)N1 → CC(C(=O)N=C=O)C1CC1

| R | barrier (kcal/mol) | reaction energy (kcal/mol) |
|---|---|---|
| acetoxy | 82.6 ± 0.8 | 15.4 ± 0.8 |
| trimethylsilyl | 108.0 ± 0.8 | 19.1 ± 0.8 |
| acetamido | 108.2 ± 0.8 | 17.5 ± 0.8 |
| acetyl | 108.3 ± 0.7 | 20.6 ± 0.7 |
| methoxycarbonyl | 108.3 ± 0.8 | 18.4 ± 0.8 |
| hydroxymethyl | 108.3 ± 0.6 | 19.8 ± 0.6 |
| chloromethyl | 108.4 ± 0.6 | 18.6 ± 0.6 |
| carbamoyl | 108.6 ± 0.7 | 21.3 ± 0.7 |
| silyl | 108.8 ± 0.6 | 18.1 ± 0.6 |
| cyclopropyl | 108.9 ± 0.7 | 18.0 ± 0.7 |
| cyclobutyl | 108.9 ± 0.8 | 18.2 ± 0.8 |
| dihydroxyboryl | 108.9 ± 0.7 | 21.1 ± 0.7 |
| tert-butyl | 109.0 ± 0.8 | 20.0 ± 0.8 |
| fluoromethyl | 109.0 ± 0.6 | 18.7 ± 0.6 |
| isopropyl | 109.0 ± 0.7 | 19.2 ± 0.7 |
| 2-furyl | 109.0 ± 0.8 | 17.9 ± 0.8 |
| formyl | 109.1 ± 0.6 | 19.6 ± 0.6 |
| vinyl | 109.2 ± 0.6 | 18.1 ± 0.6 |
| cyanomethyl | 109.2 ± 0.7 | 17.2 ± 0.7 |
| difluoromethyl | 109.2 ± 0.7 | 18.9 ± 0.7 |
| 2-thienyl | 109.3 ± 0.8 | 17.2 ± 0.8 |
| ethyl | 109.4 ± 0.6 | 18.5 ± 0.6 |
| 4-aminophenyl | 109.4 ± 1.0 | 17.2 ± 1.0 |
| methyl | 109.5 ± 0.6 | 18.3 ± 0.6 |
| H | 109.6 ± 0.5 | 17.6 ± 0.5 |
| 4-fluorophenyl | 109.6 ± 1.0 | 16.9 ± 1.0 |
| 4-pyridyl | 109.7 ± 0.9 | 16.9 ± 0.9 |
| carboxymethyl | 109.8 ± 0.8 | 18.3 ± 0.8 |
| 4-cyanophenyl | 109.8 ± 1.1 | 16.8 ± 1.1 |
| phenoxy | 109.9 ± 1.0 | 13.4 ± 1.0 |
| dimethylphosphino | 109.9 ± 0.7 | 20.5 ± 0.7 |
| allyl | 110.0 ± 0.7 | 18.8 ± 0.7 |
| fluoro | 110.0 ± 0.6 | 13.8 ± 0.6 |
| chloro | 110.0 ± 0.6 | 16.0 ± 0.6 |
| methoxy | 110.1 ± 0.6 | 15.0 ± 0.6 |
| bromo | 110.3 ± 0.6 | 15.8 ± 0.6 |
| cyano | 110.3 ± 0.6 | 16.4 ± 0.6 |
| trifluoromethyl | 110.4 ± 0.8 | 18.1 ± 0.8 |
| aminomethyl | 110.4 ± 0.6 | 19.0 ± 0.6 |
| trifluoromethoxy | 110.6 ± 0.8 | 15.0 ± 0.8 |
| mercapto | 111.1 ± 0.6 | 17.3 ± 0.6 |
| 2-oxopropyl | 111.2 ± 0.8 | 18.4 ± 0.8 |
| methoxymethyl | 111.3 ± 0.7 | 19.5 ± 0.7 |